Calculated reactions, lowest barriers found (gas phase, no zero-point energy; relative to separate molecules; products apart, ions in contact; closed-shell steps only)

C1=CCSCC1.O=C1PCC1=S

| product | barrier (kJ/mol) | reaction energy (kJ/mol) | kind |
|---|---|---|---|
| C1C[C@H]2OC3=C(CP3)S[C@H]2CS1 | 78 ± 4 | -127 ± 4 | [4+2] cycloaddition |
| O=C1PC=C1SC1CCSCC1 | 103 ± 4 | -112 ± 4 | addition |
| O[C@]1([C@@H]2C=CSCC2)PCC1=S | 105 ± 4 | -100 ± 4 | addition |
| O[C@]1([C@H]2C=CCSC2)PCC1=S | 117 ± 4 | -74 ± 4 | addition |

CS[SiH2]SSC#CC(=S)Cl

| product | barrier (kJ/mol) | reaction energy (kJ/mol) | kind |
|---|---|---|---|
| CS[SiH]=S.S=C=CC(=S)Cl | 98 ± 3 | -18 ± 3 |  |
| CS[SiH]1SSC=C=C(Cl)S1 | 155 ± 3 | -131 ± 3 |  |
| CS[SiH2]SSC(Cl)=C=C=S | 181 ± 4 | -21 ± 3 | [1,5] shift of a group |

CC(N=N)ON.S=CO/C=N/Br

| product | barrier (kJ/mol) | reaction energy (kJ/mol) | kind |
|---|---|---|---|
| C[C@H](ON)N1N[C@H]2O[C@@H](S1)N2Br | 198 ± 4 | 14 ± 4 |  |

O=C=C=C=NC1CO1

| product | barrier (kJ/mol) | reaction energy (kJ/mol) | kind |
|---|---|---|---|
| O=C=C=C1N=CCO1 | 180 ± 2 | -101 ± 2 | [1,3] shift of a group |
| O=C1C#CN=CCO1 | 209 ± 2 | 46 ± 2 | [1,5] shift of a group |
| O=C=C=C/N=C\C=O | 224 ± 3 | -22 ± 2 |  |
| CC(=O)N=C=C=C=O | 260 ± 9 | -148 ± 2 |  |
| C=COC(=C=O)C#N | 262 ± 3 | -56 ± 3 |  |
| N#CC1=COCC1=O | 335 ± 3 | -228 ± 3 |  |
| O=CC#C/N=C1/CO1 | 342 ± 3 | 87 ± 3 | [1,5] hydrogen shift |

CCSCC(=O)CS

| product | barrier (kJ/mol) | reaction energy (kJ/mol) | kind |
|---|---|---|---|
| CCSCC1(O)CS1 | 156 ± 2 | 34 ± 2 |  |
| C=C(O)CS.CC=S | 203 ± 2 | 132 ± 2 |  |
| CCSC/C(O)=C\S | 287 ± 2 | 34 ± 2 | [1,3] hydrogen shift |
| C=C.O=C(CS)CS | 312 ± 2 | 119 ± 2 | loss of ethylene |
| C=S.CCSCC=O | 315 ± 9 | 138 ± 2 |  |
| OC1(CS)CCSC1 | 350 ± 2 | -30 ± 2 |  |
| C[C@H]1SC[C@]1(O)CS | 364 ± 2 | 22 ± 2 |  |

BrC1=NC=NC1.C=C(C)N1CP1

| product | barrier (kJ/mol) | reaction energy (kJ/mol) | kind |
|---|---|---|---|
| C[C@]1(N2CP2)C[C@]2(Br)CN1C=N2 | 79 ± 4 | -36 ± 4 | [4+2] cycloaddition |
| Brc1cnc[n-]1.CC(C)=[N+]1CP1 | 86 ± 4 | 7 ± 4 | hydrogen transfer between molecules |
| C[C@H](C[C@@H]1N=CC(Br)=N1)N1CP1 | 139 ± 4 | -88 ± 4 | addition |